Computed reactions, easiest found (gas phase, no zero-point energy; products apart; closed-shell steps only; machine-learned potential)

CC1=CC=CC1Br
1. CC1=CC(Br)C=C1; activation energy 29 ± 1 kcal/mol   ΔE 0 ± 1 kcal/mol
2. CC1C=CC=C1Br; activation energy 33 ± 1 kcal/mol   ΔE 2 ± 1 kcal/mol
3. CC1=C(Br)CC=C1; activation energy 33 ± 1 kcal/mol   ΔE -1 ± 1 kcal/mol
4. C=C1C=CCC1Br; activation energy 78 ± 1 kcal/mol   ΔE 1 ± 1 kcal/mol

* * *

SCC=C=Cc1ccncc1
1. C(=C\C1CS1)/c1ccncc1; activation energy 34 ± 2 kcal/mol   ΔE -15 ± 1 kcal/mol
2. C#CCc1ccncc1.C=S; activation energy 46 ± 1 kcal/mol   ΔE 32 ± 1 kcal/mol
3. S/C=C/C=C/c1ccncc1; activation energy 63 ± 1 kcal/mol   ΔE -16 ± 1 kcal/mol

* * *

C=C=C=C1OCNC1(O)F
1. C=C=C=C1OCNC1=O.F; activation energy 25 ± 1 kcal/mol   ΔE -4 ± 1 kcal/mol
2. C=CC#COCNC(=O)F; activation energy 39 ± 1 kcal/mol   ΔE -10 ± 1 kcal/mol
3. C=C=C=C(OCN)C(=O)F; activation energy 42 ± 1 kcal/mol   ΔE 0 ± 1 kcal/mol
4. C=C=C=C(O)C(O)(F)N=C; activation energy 48 ± 1 kcal/mol   ΔE 8 ± 1 kcal/mol
5. C=C=C=COCNC(=O)F; activation energy 68 ± 1 kcal/mol   ΔE -12 ± 1 kcal/mol

* * *

CC[C@@H](C)[C@@H](ON)C(N)N
1. CC[C@@H](C)[C@H](C=N)ON.N; activation energy 58 ± 1 kcal/mol   ΔE 13 ± 1 kcal/mol

* * *

CC(=O)/C(C)=N\N1CC(C)C1
1. CC1=C(\C)OCC(C)C\N=N\1; activation energy 53 ± 1 kcal/mol   ΔE 12 ± 1 kcal/mol
2. CC(=O)/C(C)=N\N=C\C(C)C; activation energy 65 ± 2 kcal/mol   ΔE -16 ± 1 kcal/mol

* * *

O=C1C[Si](F)(C=S)ON1
1. OC1=NO[Si](F)(C=S)C1; activation energy 47 ± 1 kcal/mol   ΔE 3 ± 1 kcal/mol
2. N=C1C[Si]([O-])(F)C=[S+]O1; activation energy 54 ± 2 kcal/mol   ΔE 13 ± 1 kcal/mol
3. C=C1NO[Si](F)(C=S)O1; activation energy 64 ± 1 kcal/mol   ΔE -3 ± 1 kcal/mol
4. OC1=C[Si](F)(C=S)ON1; activation energy 67 ± 1 kcal/mol   ΔE 12 ± 1 kcal/mol
5. NO[Si](F)(C=S)C=C=O; activation energy 68 ± 1 kcal/mol   ΔE 13 ± 1 kcal/mol
6. O=NC(=O)C[SiH](F)C=S; activation energy 101 ± 1 kcal/mol   ΔE 60 ± 2 kcal/mol

* * *

C=C=CCB(O)O
1. C=CC=C.O=BO; activation energy 45 ± 1 kcal/mol   ΔE 14 ± 1 kcal/mol
2. CC1=CCB(O)O1; activation energy 58 ± 1 kcal/mol   ΔE -21 ± 1 kcal/mol
3. C=CC(=C)B(O)O; activation energy 61 ± 1 kcal/mol   ΔE -12 ± 1 kcal/mol
4. C=C/C=C\B(O)O; activation energy 68 ± 1 kcal/mol   ΔE -12 ± 1 kcal/mol
5. C=C=CC.O=BO; activation energy 71 ± 1 kcal/mol   ΔE 26 ± 1 kcal/mol
6. C=C1CCB(O)O1; activation energy 72 ± 1 kcal/mol   ΔE -20 ± 1 kcal/mol
7. C#C/C=C/B(O)O.[H][H]; activation energy 81 ± 1 kcal/mol   ΔE 37 ± 1 kcal/mol

* * *

C=NN(C)CC(C)(O)CC
1. C.C=NN(C)CC(=O)CC; activation energy 91 ± 1 kcal/mol   ΔE 11 ± 1 kcal/mol
2. C=NN(C)C.CCC(C)=O; activation energy 92 ± 1 kcal/mol   ΔE 13 ± 1 kcal/mol
3. C.C=NN(C)/C=C(\O)CC; activation energy 110 ± 1 kcal/mol   ΔE 15 ± 1 kcal/mol